Calculated reactions, lowest barriers found (electronic energies, gas phase; products apart; closed-shell steps only; machine-learned potential)

**O=NC#CC1CC1**

| product | barrier (kcal/mol) | reaction energy (kcal/mol) | kind |
|---|---|---|---|
| [O-][N+]#CC1=CCC1 | 31.6 ± 0.5 | -30.3 ± 0.5 | [1,2] shift of a group |
| ON=C=C1[C@@H]2C[C@H]12 | 60.6 ± 0.5 | 7.7 ± 0.5 |  |
| N#CC(=O)C1CC1 | 62.6 ± 0.5 | -88.5 ± 0.5 | [1,3] shift of a group |
| ON=C=C=C1CC1 | 63.0 ± 0.5 | -0.1 ± 0.5 | [1,5] hydrogen shift |


**CC(=N)O[C@]1(Cl)CC[C@]1(C)O**

| product | barrier (kcal/mol) | reaction energy (kcal/mol) | kind |
|---|---|---|---|
| CC(=N)OC1=CCC1(C)O.Cl | 46.2 ± 0.8 | 21.9 ± 0.8 | loss of hydrogen chloride |
| C=C(C)O.C=C(Cl)OC(C)=N | 65.3 ± 2.1 | 26.2 ± 0.8 | retro-[2+2] cycloaddition |
| CCC(Cl)(OC(C)=N)C(C)=O | 79.9 ± 0.8 | -12.1 ± 0.8 |  |
| C.C[C@]1(O)CC[C@@]1(Cl)OC#N | 106.1 ± 0.8 | 27.9 ± 0.8 | loss of methane |


**CC/C(C(=O)ON)=C(\C)N**

| product | barrier (kcal/mol) | reaction energy (kcal/mol) | kind |
|---|---|---|---|
| CCC(=C=O)C(C)=N.NO | 80.1 ± 0.7 | 39.9 ± 0.7 |  |
| C.C=C(N)C(=C)C(=O)ON | 83.3 ± 0.7 | 30.6 ± 0.7 | loss of methane |
| C.CCC(=C=N)C(=O)ON | 106.6 ± 0.7 | 32.3 ± 0.7 | loss of methane |